Addition, calculated (gas phase, no zero-point energy; relative to separate molecules; closed-shell steps only; machine-learned potential, ±0.8 kcal/mol)

(barrier, reaction energy; kcal/mol)
N/C=C(/O)F.O[C@@H]1C(=S)[C@@H]1F | N[C@@H](C(=O)F)[C@]1(S)[C@H](F)[C@@H]1O | 0 | -62
O=[N+]([O-])/C=C/O.[CH2-][S+](C)C | C[S+](C)CC(O)C=[N+]([O-])[O-] | 4 | -25
CC(N)=C=CO.CCBS | CC[BH-](S)/C(=C\O)C(C)=[NH2+] | 5 | -31
FC#CS.FCC1C=CC1 | FC[C@@H]1CC[C@H]1C(F)=C=S | 15 | -55
FC#CS.FCC1C=CC1 | FC[C@H]1C[C@H](C(F)=C=S)C1 | 15 | -55
CNSC(N)F.O/C=C1/[C]O1 | CN(S[C@@H](N)F)[C@@H]1O/C1=C\O | 23 | -63
C/C(Br)=C\O.C=C1CN(O)C1 | CC(Br)(C=O)CC1CN(O)C1 | 27 | -38
C=c1nnc(=C=O)o1.ONC1O[SiH2]1 | C=C1OC(C=O)=NN1[Si@@H]1O[C@@H]1NO | 27 | -66
NC(O)(O)PO.S=c1ocno1 | OPC(O)(O)NC1(S)OC=NO1 | 30 | 0
CSC=C=S.Cl/C=C\CCl | CSC#CSC(Cl)CCCl | 31 | -15
C#CN(S)N=C.CC1(S)C=NC1 | C=NN(S)/C=C/[C@@H]1N=C[C@@]1(C)S | 32 | -50
C=CCCF.ClC=C=C1CN1 | FC/C=C/CC1(/C=C/Cl)CN1 | 33 | -50
CC(O)/C=C/O.FC1C=CN1 | C[C@@H](O)C[C@H](O)[C@@H]1C=N[C@@H]1F | 34 | -33
C=CCCO.CCNC(=N)N | CCNC(=N)NC(C)CCO | 37 | -20
Cn1ccc(=O)o1.S=CC1=NCC1 | CN1OC(=O)C[C@@H]1[C@@]1(C=S)CC=N1 | 39 | -13
Cn1ccc(=O)o1.S=CC1=NCC1 | CN1C[C@@H]([C@@]2(C=S)CC=N2)C(=O)O1 | 41 | -11
C=CCCO.CCNC(=N)N | CC/N=C(/N)NCCCCO | 43 | -12
C/C=C\S[SiH3].C=C(O)C1C=C1 | C=C[C@@H](C[C@H](O)C1C=C1)S[SiH3] | 43 | -17
C#CC/C=C\O.O=C(Cl)CCCl | C#CCC(CO)O/C(Cl)=C/CCl | 47 | 7
C=CCCOC.CC(S)(Cl)C=N | COCC[C@@H](C)S[C@@](C)(Cl)C=N | 47 | -24
CO/C=N/O.N=C=C(F)C=O | CO[C@@H](N=O)[C@](F)(C=N)C=O | 48 | -12
CN/N=C/C#N.FC1=CCN1 | CNN=C=C=N[C@@H]1CN[C@H]1F | 55 | 13
C=CC(C)(N)Cl.C=CCS | C=CC(C)(Cl)NCCCS | 62 | -18
C=C=C(N)CS.CCSCF | C=C[C@@](N)(CS)[C@H](F)SCC | 93 | -35
C=C1OC1=C.N#N | C=C1O/C1=C\N=N | 118 | 58